Substituent effects on [R]C1=CCC1 with hydroxyborane (addition), calculated (electronic energies, gas phase; relative to separate molecules; lowest routes found; from a machine-learned potential, ±0.6 kcal/mol)

R = isopropyl: BO.CC(C)C1=CCC1 → CC(C)C1(BO)CCC1

R,barrier / kcal/mol,reaction energy / kcal/mol
acetamido,16.1,-36.3
trimethylsilyl,13.3,-36.0
isopropyl,13.3,-31.6
chloro,18.6,-39.5
methyl,14.0,-33.2
ethyl,13.4,-33.6